Computed reactions, easiest found (gas phase, no zero-point energy; relative to separate molecules; closed-shell steps only)

**C/C=C1\CC2=NC1CO2**
  C/C=C1\CC(=O)N2CC12   activation energy 22.0 ± 2.1 kcal/mol, ΔE -68.6 ± 0.6 kcal/mol
  C=C1OCC2/C(=C/C)N12   activation energy 40.1 ± 0.6 kcal/mol, ΔE -36.6 ± 0.6 kcal/mol


**FCC#CN=S.NC(F)CS**
  NC(F)CSSN=C=CCF   activation energy 6.3 ± 0.8 kcal/mol, ΔE -54.1 ± 0.8 kcal/mol
  FCC(=C=N[S-])[NH2+]C(F)CS   activation energy 8.2 ± 2.1 kcal/mol, ΔE -14.4 ± 0.8 kcal/mol


**C=C[C@@H]1C(=O)NO[C@H]1C**
  C=C[C@@H]1C(O)=NO[C@H]1C   activation energy 53.0 ± 0.6 kcal/mol, ΔE 4.4 ± 0.6 kcal/mol
  C=C[C@@H]1C([O-])=N[OH+][C@H]1C   activation energy 55.9 ± 0.6 kcal/mol, ΔE 40.7 ± 0.6 kcal/mol
  C=CC1=C([O-])N[OH+]C1C   activation energy 71.3 ± 0.6 kcal/mol, ΔE 59.9 ± 0.6 kcal/mol